Calculated reaction path (electronic energies, gas phase; machine-learned potential, ±0.6 kcal/mol)

B/C=C(\C)C(Cl)C=C → B=C[C@]1(C)[C@H](C)[C@@H]1Cl

Reactant (Å):
B 0.945 -0.732 -2.684
C 0.469 -0.948 -1.245
C -0.350 -0.126 -0.553
C -0.955 1.137 -1.092
C -0.747 -0.380 0.892
Cl -0.593 -2.086 1.379
C 0.015 0.538 1.813
C 0.811 0.177 2.815
H 1.699 -1.513 -3.175
H 0.593 0.196 -3.342
H 0.807 -1.829 -0.711
H -0.650 1.323 -2.115
H -0.667 1.996 -0.485
H -2.043 1.071 -1.053
H -1.812 -0.160 0.990
H -0.128 1.590 1.602
H 1.312 0.930 3.404
H 0.976 -0.861 3.066

Transition state (Å), 57.0 kcal/mol above it:
B 0.951 -0.171 -1.348
C -0.009 -1.235 -1.222
C -0.735 -0.246 -0.507
C -1.559 0.852 -1.136
C -0.850 -0.306 1.010
Cl -0.824 -1.945 1.704
C 0.365 0.499 1.205
C 1.665 -0.055 1.058
H 1.834 -0.409 -0.149
H 1.312 0.885 -1.714
H 0.114 -2.232 -0.823
H -1.248 1.039 -2.160
H -1.500 1.784 -0.576
H -2.605 0.533 -1.156
H -1.756 0.176 1.362
H 0.231 1.571 1.212
H 2.485 0.627 1.256
H 1.811 -1.043 1.488

Product (Å), at 22.8 kcal/mol:
B 1.311 -0.974 -1.645
C 0.010 -0.551 -1.429
C -0.650 0.086 -0.265
C -1.823 0.974 -0.606
C -0.757 -0.652 1.056
Cl -0.175 -2.288 1.249
C 0.209 0.491 0.913
C 1.694 0.262 0.873
H 1.931 -0.749 0.532
H 2.370 -1.383 -1.930
H -0.642 -0.744 -2.284
H -1.493 1.816 -1.216
H -2.291 1.370 0.294
H -2.576 0.420 -1.167
H -1.654 -0.496 1.635
H -0.092 1.401 1.417
H 2.175 0.985 0.215
H 2.134 0.357 1.864

Bond lengths, start to saddle to product (Å; atoms in order): B1-H9 1.19, 1.51, 2.28; C3-C7 2.48, 2.17, 1.51; C8-H9 6.29, 1.27, 1.09